Computed reactions, easiest found (gas phase, electronic energies; reactants and products apart; ±0.5 kcal/mol)

reaction, barrier, reaction energy (kcal/mol)
CC(=O)OCC1CC1.O=CO>>CC(O)(OC=O)OCC1CC1  12.8  3.5
CC(=O)OCC1CC1.O=CO>>COC=O.O[C]OCC1CC1  113.7  60.0
COC(=O)CC(C)C.O=CO>>COC(O)(CC(C)C)OC=O  13.7  5.1
COC(=O)CC(C)C.O=CO>>COC(=O)CC(C)(C)C=O.O  76.7  8.2
COC(=O)CC(C)C.O=CO>>COC(O)OC(=O)CC(C)C  78.8  2.7
COC(=O)CC(C)C.O=CO>>COC(=O)CC(C)(C)C(O)O  81.0  -4.9
COC(=O)C[Si](C)(C)C.O=CO>>COC(O)(C[Si](C)(C)C)OC=O  14.0  5.9
COC(=O)C[Si](C)(C)C.O=CO>>C=C(OC)OC(O)O[Si](C)(C)C  39.3  4.7
COC(=O)C[Si](C)(C)C.O=CO>>COC(=O)C[Si](C)(C)OC(C)O  58.7  -25.9